Easiest reactions found, calculated (gas phase, no zero-point energy; relative to separate molecules; products apart, ions in contact; closed-shell steps only; machine-learned potential)

**C1=CC2(C=C[CH+]1)[C@@H]1CCC[C@@H]12**

| product | barrier (kJ/mol) | reaction energy (kJ/mol) | kind |
|---|---|---|---|
| c1ccc(C2C[CH+]CC2)cc1 | 73 ± 2 | 67 ± 2 |  |
| C1=C2[C@@H]3[C@H]([CH+]1)[C@@H]3[C@H]1CCC[C@@H]21 | 328 ± 2 | 156 ± 2 |  |

**CC(C)=CN=N.ClC1=[C-][S+]=CC1**

| product | barrier (kJ/mol) | reaction energy (kJ/mol) | kind |
|---|---|---|---|
| CC(C)(/C=N/[NH-])C1=C(Cl)CC=[S+]1 | 18 ± 4 | -119 ± 9 | addition |
| CC(C)=CN=[N-].ClC1=C=[S+]CC1 | 63 ± 9 | -31 ± 9 | hydrogen transfer between molecules |

**CN1[C@@H](N)CN[C@]1(N)O**

| product | barrier (kJ/mol) | reaction energy (kJ/mol) | kind |
|---|---|---|---|
| CN1C(N)=NCC1N.O | 128 ± 3 | 15 ± 3 | loss of water |
| CN1C(=N)NCC1N.O | 128 ± 3 | 11 ± 3 | loss of water |
| CN1C(=O)NCC1N.N | 166 ± 3 | -55 ± 3 | loss of ammonia |
| CN(C(N)=O)C(N)CN | 170 ± 3 | -52 ± 3 |  |
| CNC(N)CNC(=N)O | 214 ± 3 | 7 ± 3 |  |
| CNC(N)(O)NCC=N | 242 ± 3 | 61 ± 3 |  |
| CN(C(=N)O)C(N)CN | 243 ± 3 | 16 ± 3 |  |

**C#CNC(=N)Cl.CCC(Br)N=O**

| product | barrier (kJ/mol) | reaction energy (kJ/mol) | kind |
|---|---|---|---|
| C#CNC(N)(Cl)O/N=C(\Br)CC | 92 ± 4 | -125 ± 4 | addition |
| CCC(Br)NOC=C=NC(=N)Cl | 102 ± 4 | -103 ± 4 | addition |
| CC/C(Br)=N/O/C=C/NC(=N)Cl | 134 ± 4 | -227 ± 4 | addition |
| C#C/N=C(/Cl)NN(O)C(Br)CC | 165 ± 9 | -51 ± 4 | addition |

**CC(F)C(=C=CO)OC(F)=S**

| product | barrier (kJ/mol) | reaction energy (kJ/mol) | kind |
|---|---|---|---|
| C[C@@H](F)C#C[C@H](O)SC(=O)F | 92 ± 3 | -73 ± 3 | [3,3] sigmatropic shift |
| CC(F)C#CC=O.OC(F)=S | 153 ± 3 | 27 ± 3 |  |
| CC(F)C(=O)/C(=C\O)C(F)=S | 158 ± 3 | -153 ± 3 | [1,3] shift of a group |
| CC(F)=C=C=CO.O=C(F)S | 163 ± 3 | 46 ± 3 |  |
| CC(F)/C(=C\C=O)OC(F)=S | 192 ± 3 | -91 ± 3 | [1,3] hydrogen shift |

**C[C@@]12C[C@]1(CCl)S2**

| product | barrier (kJ/mol) | reaction energy (kJ/mol) | kind |
|---|---|---|---|
| C=C(CCl)C(C)=S | 151 ± 2 | -95 ± 2 |  |
| C=C(C)C(=S)CCl | 157 ± 2 | -92 ± 2 |  |
| C[C@]1(Cl)C[C@@]12CS2 | 233 ± 2 | -31 ± 2 |  |
| CC1(CCl)CC1=S | 277 ± 9 | -21 ± 2 |  |

**CC1=NSCCCO1**

| product | barrier (kJ/mol) | reaction energy (kJ/mol) | kind |
|---|---|---|---|
| C/C([O-])=N/[S+]1CCC1 | 225 ± 2 | 62 ± 2 | [1,4] shift of a group |
| C=CCSNC(C)=O | 246 ± 2 | -13 ± 2 |  |
| C=CCS/N=C(/C)O | 287 ± 3 | 15 ± 2 |  |
| CC1=NSCC(C)O1 | 324 ± 2 | -38 ± 2 |  |
| C/C=N/SCCC=O | 351 ± 3 | 35 ± 2 |  |
| CC1=NSC(C)CO1 | 403 ± 2 | -29 ± 2 |  |

**C=CC1(OC)SCC(=S)N1P**

| product | barrier (kJ/mol) | reaction energy (kJ/mol) | kind |
|---|---|---|---|
| C/C=C1\SCC(=S)N1P.C=O | 194 ± 3 | 39 ± 3 | loss of formaldehyde |
| C/C=C(/OC)SCC(=S)N=P | 201 ± 3 | 94 ± 3 |  |
| CO[C@@]12SCC(=S)N1P[C@@H]2C | 203 ± 9 | -24 ± 3 |  |
| C/C=C1/SCC(=S)N1P.C=O | 223 ± 3 | 61 ± 3 | loss of formaldehyde |
| COC12CCPN1C(S)=CS2 | 257 ± 3 | -43 ± 3 |  |
| C=C[C@@]12OC[C@@](S)(CS1)N2P | 309 ± 3 | 28 ± 3 |  |
| C=CC1(OC)[SH+]C=C([S-])N1P | 339 ± 3 | 218 ± 3 | [1,2] hydrogen shift |

**C#CC(C)(CC=N)ON**

| product | barrier (kJ/mol) | reaction energy (kJ/mol) | kind |
|---|---|---|---|
| C=C=C(C)CC=N.N=O | 188 ± 3 | 97 ± 9 |  |
| C=C1N=CCC1(C)ON | 303 ± 9 | -146 ± 3 |  |
| C=C1NOC1(C)CC=N | 304 ± 3 | -54 ± 3 |  |

**C/C(O)=C(\F)C1(C)CCS1**

| product | barrier (kJ/mol) | reaction energy (kJ/mol) | kind |
|---|---|---|---|
| CC(=O)/C(F)=C(/C)CCS | 88 ± 3 | -43 ± 3 |  |
| C=C(O)/C(F)=C(/C)CCS | 216 ± 3 | 11 ± 3 |  |
| CCS/C(C)=C(/F)C(C)=O | 249 ± 3 | -25 ± 3 |  |

**C[C@@]1(Br)CC[C@H](SN=O)CO1**

| product | barrier (kJ/mol) | reaction energy (kJ/mol) | kind |
|---|---|---|---|
| Br.CC1=CCC(SN=O)CO1 | 130 ± 3 | 88 ± 3 | loss of hydrogen bromide |
| Br.C=C1CCC(SN=O)CO1 | 151 ± 3 | 110 ± 3 | loss of hydrogen bromide |
| CC1(Br)CCC(=S)CO1.N=O | 188 ± 3 | 128 ± 3 |  |
| C=C(CCC(C)(O)Br)SN=O | 341 ± 3 | 55 ± 3 |  |
| C=C(Br)CCC(CO)SN=O | 344 ± 3 | 88 ± 3 |  |

**C#CC(F)N1C=CSC1**

| product | barrier (kJ/mol) | reaction energy (kJ/mol) | kind |
|---|---|---|---|
| C=C=CF.c1cscn1 | 138 ± 3 | -25 ± 3 |  |
| FC=C=CC1C=NCS1 | 150 ± 3 | -40 ± 3 | [3,3] sigmatropic shift |